Computed reactions, easiest found (gas phase, electronic energies; reactants and products apart; closed-shell steps only; machine-learned potential)

From CC(C)N=O.CCC1=C(Br)OO1

| product | reaction energy (eV) | barrier (eV) | kind |
|---|---|---|---|
| CC[C@@]1(ON=C(C)C)OO[C@H]1Br | -2.09 ± 0.04 | 1.12 ± 0.04 | addition |
| CC[C@@H]1OO[C@@]1(Br)ON=C(C)C | -2.02 ± 0.04 | 1.31 ± 0.04 | addition |

---

From CC#CCNCO

| product | reaction energy (eV) | barrier (eV) | kind |
|---|---|---|---|
| C=O.CC#CCN | 0.73 ± 0.02 | 1.80 ± 0.02 | loss of formaldehyde |
| C=C=CC.N=CO | 0.12 ± 0.02 | 1.97 ± 0.02 |  |
| C=NCC#CC.O | 0.47 ± 0.02 | 2.45 ± 0.02 | loss of water |
| CC1=[C-]C[NH+]1CO | 2.44 ± 0.02 | 2.59 ± 0.02 | ring closure (ring of 4) |
| C=C=C(C)O.C=N | 0.80 ± 0.02 | 2.75 ± 0.03 |  |
| CC#CCNC=O.[H][H] | 0.35 ± 0.02 | 3.42 ± 0.02 | loss of hydrogen |
| CC1=CCNCO1 | -1.31 ± 0.02 | 3.43 ± 0.02 |  |

---

From C=NO[C@@H]1N=NC[C@H](S)O1

| product | reaction energy (eV) | barrier (eV) | kind |
|---|---|---|---|
| C=NOC(O)/N=N\CC=S | 0.55 ± 0.03 | 1.89 ± 0.03 |  |
| C=N/N=C\ON=C.O=CS | 0.33 ± 0.03 | 2.19 ± 0.03 | retro-[4+2] cycloaddition |
| C=NO.SC1C=NN=CO1 | 0.15 ± 0.03 | 2.39 ± 0.03 |  |
| O=NCN1CC(S)OC=N1 | -0.11 ± 0.03 | 2.41 ± 0.03 | [3,3] sigmatropic shift |

---

From C#CBC1(C(=C)C)CCC1

| product | reaction energy (eV) | barrier (eV) | kind |
|---|---|---|---|
| C#CBC(CC=C)=C(C)C | -0.35 ± 0.03 | 2.05 ± 0.09 |  |
| C[C@@]12C[C@@H]1C=BC21CCC1 | 0.74 ± 0.03 | 2.75 ± 0.03 |  |
| C=C1BC2(CCC2)C(C)=C1 | -1.21 ± 0.03 | 3.04 ± 0.03 |  |

---

From CCC(N)(BO)C(C)C

| product | reaction energy (eV) | barrier (eV) | kind |
|---|---|---|---|
| BO.CCC(N)=C(C)C | 1.20 ± 0.03 | 1.84 ± 0.03 |  |
| BO.CCC(=N)C(C)C | 1.07 ± 0.03 | 2.67 ± 0.03 |  |
| C=C.CC(C)/C([NH3+])=[BH-]/O | 2.92 ± 0.03 | 2.77 ± 0.03 | loss of ethylene |
| C/C=C(/BO)C(C)C.N | 0.55 ± 0.03 | 3.06 ± 0.03 | loss of ammonia |
| CCC1([NH3+])[BH-](O)C1(C)C | 1.86 ± 0.03 | 3.21 ± 0.03 |  |
| CC.CC(C)C(=N)BO | 0.61 ± 0.03 | 4.44 ± 0.03 | loss of ethane |

---

From C=C(C)[C@@H](C)[C@@H](N)C(C)C

| product | reaction energy (eV) | barrier (eV) | kind |
|---|---|---|---|
| CC(C)=C(C)C(N)C(C)C | 0.00 ± 0.03 | 3.20 ± 0.03 |  |
| C=C(C)CC.CC(C)C=N | 0.69 ± 0.03 | 4.29 ± 0.03 |  |
| C[C@H]1[C@@H](N)[C@H](C)CC[C@@H]1C | -0.90 ± 0.03 | 4.80 ± 0.03 |  |
| C#CC.CCC(N)C(C)C | 1.51 ± 0.03 | 5.04 ± 0.03 |  |